Easiest reactions found, calculated (gas phase, electronic energies; products apart; ±0.03 eV)

{"reactant": "CC1CC(=O)SC(F)=N1", "reactions_ev": [{"product": "CC(C=C=O)/N=C(/F)S", "barrier": 2.35, "reaction_energy": 1.3}, {"product": "C/C=N/C(F)=S.C=C=O", "barrier": 2.38, "reaction_energy": 1.97, "type": "retro-[4+2] cycloaddition"}, {"product": "C/C(CC=O)=N/C(F)=S", "barrier": 2.78, "reaction_energy": 0.93}, {"product": "C=C/N=C(/F)SC(=C)O", "barrier": 2.8, "reaction_energy": 1.77}, {"product": "CC(C=C=O)NC(F)=S", "barrier": 2.93, "reaction_energy": 0.75}, {"product": "CC1C=C(O)SC(F)=N1", "barrier": 3.08, "reaction_energy": 0.75, "type": "[1,3] hydrogen shift"}, {"product": "CC1=N[C@]2(F)S[C@]2(O)C1", "barrier": 3.46, "reaction_energy": 0.84}]}